Loss of propene, calculated barrier and reaction energy (gas phase, electronic energies; products apart; closed-shell steps only; machine-learned potential, ±3 kJ/mol)

(barrier, reaction energy; kJ/mol)
C/C=C/C(N)(NC)C(C)C → C=CC.CC/C=C(\N)NC: 245, 73
C=CCC(C)P → C=CC.C=CP: 247, 98
CCCON(C)[SiH2]C → C=CC.C[SiH2]N(C)O: 273, 75
CCCC(O)(Cl)C=N → C=CC.N/C=C(\O)Cl: 291, 135
C=C/C(=C\N)CCC → C=CC.CC=C=CN: 292, 171
CCCSCOCC → C=CC.CCOCS: 306, 95
CCCCCN(N)CCC → C=CC.CCCCCNN: 318, 86
C/C=C/C(N)(NC)C(C)C → C=CC.CNC(=N)C(C)C: 326, 29
C=CC(C)(C=S)CC(C)C → C=CC.C=CC(C)(C)C=S: 474, 90